Computed barriers and reaction energies (gas phase, no zero-point energy; reactants and products apart; closed-shell steps only; machine-learned potential, ±2 kJ/mol)

N/C(=C/[NH:2][OH:3])[CH3:1] → NC(C=[NH:2])=[CH2:1].[OH2:3] (loss of water): broken C1-H4, N2-O3; formed O3-H4; barrier 131 kJ/mol, energy change -118 kJ/mol

CO[N:1](CBr)[CH:2](C)[OH:3] → CO[NH:1]CBr.C[CH:2]=[O:3] (loss of acetaldehyde): broken N1-C2, O3-H4; formed N1-H4; barrier 201 kJ/mol, energy change 71 kJ/mol

CC(O)[N:2]([O:1]C)[CH2:3]Br → CC(O)/[N:2]=[CH:3]\Br.C[OH:1] (loss of methanol): broken O1-N2, C3-H4; formed O1-H4; barrier 250 kJ/mol, energy change -72 kJ/mol

CC(O)[N:2]([O:1]C)[CH2:3]Br → CC(O)/[N:2]=[CH:3]/Br.C[OH:1] (loss of methanol): broken O1-N2, C3-H4; formed O1-H4; barrier 254 kJ/mol, energy change -61 kJ/mol

C[O:1][N:2](CBr)[CH:3](C)O → C/[C:3](O)=[N:2]/CBr.C[OH:1] (loss of methanol): broken O1-N2, C3-H4; formed O1-H4; barrier 268 kJ/mol, energy change -112 kJ/mol

CON(CBr)[CH:1]([CH3:2])[OH:3] → CON(CBr)[CH:1]=[CH2:2].[OH2:3] (loss of water): broken C1-O3, C2-H4; formed O3-H4; barrier 270 kJ/mol, energy change 84 kJ/mol

C=C(C#N)SC.SC[C:2]#C[SH:1] → C=C(C#N)SC.SC[CH:2]=C=[S:1] (hydrogen shift, carried by another molecule): broken S1-H3; formed C2-H3; barrier 151 kJ/mol, energy change -58 kJ/mol

C=C(SC)[C:1]#[N:2].S[C:3]#C[CH2:4]S → C=C(SC)/[CH:1]=[N:2]/[C:3](S)=C=[CH:4]S (addition): broken C4-H5; formed C1-H5, N2-C3; barrier 180 kJ/mol, energy change -33 kJ/mol

C=C(SC)[C:1]#[N:2].SC#CC[SH:3] → C=C(SC)[C:1](=[NH:2])[S:3]CC#CS (addition): broken S3-H4; formed C1-S3, N2-H4; barrier 199 kJ/mol, energy change -55 kJ/mol

CS[C:1]([C:2]#[N:3])=[CH2:4].SC[C:6]#C[SH:5] → CS[C:1]1([C:6](=C=[S:5])CS)[C:2](=[NH:3])[CH2:4]1 (two become one): broken S5-H7; formed C1-C6, C2-C4, N3-H7; barrier 229 kJ/mol, energy change -25 kJ/mol

C=[C:1](SC)[C:2]#N.S[C:3]#C[CH2:4]S → C=[CH:1]SC.N#[C:2][C:3](S)=C=[CH:4]S (exchange): broken C1-C2, C4-H5; formed C1-H5, C2-C3; barrier 283 kJ/mol, energy change -3 kJ/mol